Ring closure (ring of 5): 5 computed examples (gas phase, no zero-point energy; closed-shell steps only; ±0.6 kcal/mol)

barrier in kcal/mol
C#CC/C=C(\[O-])N=[N+]=[N-] → C#CC/C=C1/N=N[N-]O1: 18.1
C#CC/C=C(\[O-])N=[N+]=[N-] → C#CCC1N=NN=C1[O-]: 25.4
O=[S+]/C=C1C=C\1[O-] → O=C1C2=CSOC12: 33.4
C=CN/C(=C/Cl)CO → OC[C-]1[NH+]=CCC1Cl: 41.1
C#CC(=C=S)C#CC → CC#CC1=C=CS[C]1: 67.5